[R]CC(F)CF (loss of hydrogen fluoride): computed barriers against R (electronic energies, gas phase; products apart; closed-shell steps only; lowest routes found; ±2 kJ/mol)

R = nitro: O=[N+]([O-])CC(F)CF → F.O=[N+]([O-])/C=C/CF

barrier relative to R = H, reaction energy (kJ/mol)
R = vinyl, -9, 42
R = cyclopropyl, -4, 56
R = nitro, -2, 56
R = H, 0, 69
R = phenoxy, 17, 48
(R = H: 263 kJ/mol)